Computed activation energies (gas phase, electronic energies; relative to separate molecules; closed-shell steps only; from a machine-learned potential)

product, barrier (eV)

C=NCONC.CCOO
CCOOCNCONC	1.59 ± 0.03


C=C1CC(=O)C(C)C1
C=CC(=O)CC(=C)C	2.92 ± 0.02
C=C1C=C(O)C(C)C1	3.15 ± 0.02
C=C1CC(C)=C(O)C1	3.34 ± 0.02
C[C@]12CC(=O)[C@@]1(C)C2	3.45 ± 0.09
C=CCC(=C)CC=O	3.54 ± 0.02
C=C(C)CC(C)=C=O	3.62 ± 0.01
C=C(/C=C/C)CC=O	3.69 ± 0.09